Calculated reaction energies (gas phase, electronic energies; products apart; closed-shell steps only; ±2 kJ/mol)

{"reactant": "COC(ON)N(C)C", "reactions_kj_mol": [{"product": "CN(C)N.COC=O", "reaction_energy": -69}, {"product": "CN(C)C=O.C[NH2+][O-]", "reaction_energy": 49}, {"product": "CN(C)C=O.CON", "reaction_energy": -12}]}